Lowest calculated barriers found (electronic energies, gas phase; reactants and products apart)

# CNC(=O)/C=C(/C)F

| product | barrier (kJ/mol) | reaction energy (kJ/mol) |
|---|---|---|
| C/N=C(O)\C=C(\C)F | 200 ± 2 | 67 ± 2 |
| CNC(O)=C=C(C)F | 259 ± 2 | 175 ± 2 |
| C=C(C)F.CN=C=O | 320 ± 2 | 83 ± 2 |
| C[C@H](F)[C@H]1C(=O)N1C | 370 ± 9 | 152 ± 2 |
| CC1(F)CNC(=O)C1 | 411 ± 2 | -74 ± 2 |


# C[C@H]1[C@H](N)O[C@]1(Cl)OC#CCl

| product | barrier (kJ/mol) | reaction energy (kJ/mol) |
|---|---|---|
| CC(C=N)C(=O)Cl.O=C=CCl | 71 ± 3 | -130 ± 3 |
| CC(C=N)C(=O)Cl.OC#CCl | 78 ± 3 | 3 ± 3 |
| C[C@H](C(=O)OC#CCl)[C@H](N)Cl | 82 ± 4 | -97 ± 3 |


# C[C@]1(F)C[C@@]1(Cl)CN=N

| product | barrier (kJ/mol) | reaction energy (kJ/mol) |
|---|---|---|
| C=C(Cl)C(C)(C)F.N#N | 151 ± 3 | -275 ± 3 |
| C=C(CN=N)C(C)(F)Cl | 214 ± 3 | -37 ± 3 |
| C=C1CC1(Cl)CN=N.F | 307 ± 3 | 106 ± 3 |
| CC1=CC1(Cl)CN=N.F | 324 ± 3 | 123 ± 3 |


# C=C(O)NCC.N#CC1(N)NN1

| product | barrier (kJ/mol) | reaction energy (kJ/mol) |
|---|---|---|
| CCNC(=O)CN[C]C1(N)NN1 | 167 ± 4 | -14 ± 4 |
| C=C(NCC)OC(=N)C1(N)NN1 | 228 ± 4 | -47 ± 4 |
| CC/N=C(\CC(=N)O)C1(N)NN1 | 265 ± 4 | -107 ± 4 |


# C=C(P)C(=O)/N=C\C

| product | barrier (kJ/mol) | reaction energy (kJ/mol) |
|---|---|---|
| C=C/N=C(\O)C(=C)P | 138 ± 2 | 29 ± 2 |
| C=C=P.CCN=C=O | 211 ± 2 | 86 ± 2 |
| C=CN=C=O.C=CP | 267 ± 2 | 63 ± 2 |
| C/C=N\C(=O)C(C)=P | 280 ± 2 | -11 ± 2 |
| C=C1PC(C)NC1=O | 297 ± 3 | -113 ± 2 |


# CSCC1O/C1=C/N

| product | barrier (kJ/mol) | reaction energy (kJ/mol) |
|---|---|---|
| CSC/C=C(/[O-])C=[NH2+] | 102 ± 9 | -56 ± 2 |